Calculated reactions, lowest barriers found (gas phase, electronic energies; reactants and products apart; ±0.7 kcal/mol)

reaction, barrier, reaction energy (kcal/mol)
CC(=O)/C=C\S(C)=O.O=[N+]([O-])O >> CC(=O)C([CH-][S+](C)O)O[N+](=O)[O-]  16.9  6.8
CC(=O)/C=C\S(C)=O.O=[N+]([O-])O >> CC(O)=C=CS(C)=O.O=[N+]([O-])O  21.0  23.2
CC(=O)/C=C\S(C)=O.O=[N+]([O-])O >> CC(=O)C1ON(O)OC1S(C)=O  31.2  -7.2
CC(=C=S)C1CC=CO1 >> CC1=CCC(C=O)C1=S  21.0  -30.0
CC(=C=S)C1CC=CO1 >> CC(=C=S)C/C=C\C=O  54.2  1.3
CC(=C=S)C1CC=CO1 >> C=C1C(=S)[C@@H]2CO[C@H]1C2  57.5  -13.5
CC(=O)/C=C/NC(C)=O.P >> CC(=O)NC(P)/C=C(/C)O  30.3  -12.9
CC(=O)/C=C/NC(C)=O.P >> CC(=O)NC/C=C(/C)OP  44.3  -9.0
CC(=O)/C=C/NC(C)=O.P >> CC(=O)CC(P)NC(C)=O  45.7  -17.8
CC(=O)/C=C/NC(C)=O.P >> CC(=O)NCC(P)C(C)=O  50.3  -19.2
CC(=O)/C=C/NC(C)=O.P >> CC(=O)/C=C/NC(C)OP  65.1  -1.9